Lowest calculated barriers found (gas phase, electronic energies; reactants and products apart; closed-shell steps only)

{
  "reactant": "CCC(O)(N=C=O)C(=S)Cl",
  "reactions_kcal_mol": [
    {
      "product": "CC/C(O)=C(/Cl)SOC#N",
      "reaction_energy": 33.7,
      "barrier": 36.3,
      "error": 0.7,
      "type": "[3,3] sigmatropic shift"
    },
    {
      "product": "CCC1=NC(=O)SC1(O)Cl",
      "reaction_energy": -6.1,
      "barrier": 38.2,
      "error": 0.7
    },
    {
      "product": "CCC(=O)C(=S)Cl.N#CO",
      "reaction_energy": 34.5,
      "barrier": 40.6,
      "error": 0.7
    },
    {
      "product": "CCC(=O)C(=S)Cl.N=C=O",
      "reaction_energy": 9.8,
      "barrier": 44.9,
      "error": 0.7,
      "type": "loss of isocyanic acid"
    },
    {
      "product": "C/C=C(/O)C(=S)Cl.N#CO",
      "reaction_energy": 40.8,
      "barrier": 53.7,
      "error": 0.8
    },
    {
      "product": "CC[C@]1(N=C=O)O[C@]1(S)Cl",
      "reaction_energy": 15.8,
      "barrier": 53.8,
      "error": 0.7
    },
    {
      "product": "C=C.O=C/N=C(/O)C(=S)Cl",
      "reaction_energy": 39.7,
      "barrier": 69.8,
      "error": 0.7,
      "type": "loss of ethylene"
    },
    {
      "product": "CC.O=C=NC(=O)C(=S)Cl",
      "reaction_energy": 13.3,
      "barrier": 94.0,
      "error": 0.7,
      "type": "loss of ethane"
    }
  ]
}

{
  "reactant": "C/N=C/C/N=C(\\ON)N(C)O",
  "reactions_kcal_mol": [
    {
      "product": "C/N=C/C=N/C(=O)N(C)O.N",
      "reaction_energy": -46.9,
      "barrier": 40.4,
      "error": 2.2,
      "type": "loss of ammonia"
    }
  ]
}

{
  "reactant": "C/C=C1/SC1F.OC1=NCNO1",
  "reactions_kcal_mol": [
    {
      "product": "C[C@H]([C@@H]1S[C@H]1F)[C@]1(O)N=CNO1",
      "reaction_energy": -31.9,
      "barrier": 43.9,
      "error": 0.9,
      "type": "addition"
    }
  ]
}